Computed reactions and their energies (electronic energies, gas phase; reactants and products apart)

reaction, reaction energy (kcal/mol)
CC(S)C(=N)S.NC1=CCC1F>>CC(S)C(N)=S.N=C1CCC1F,-13.8 ± 0.8
CC(S)C(=N)S.NC1=CCC1F>>C[C@@H](S)C(=S)N[C@]1(N)CC[C@@H]1F,-35.9 ± 0.8
CC(S)C(=N)S.NC1=CCC1F>>C[C@@H](S)C(=S)N[C@@H]1C[C@H](F)[C@H]1N,-31.8 ± 0.8
CC(S)C(=N)S.NC1=CCC1F>>C[C@@H](S)[C@@](N)(S)[C@H]1C[C@H](F)C1=N,-19.6 ± 0.8
CC(S)C(=N)S.NC1=CCC1F>>C[C@@H](S)C(=S)N[C@@H]1C[C@H](F)[C-]1[NH3+],+15.0 ± 0.8
CC(S)C(=N)S.NC1=CCC1F>>C[C@@H](S)[C@@](N)(S)[C@@H]1C[C@H](F)C1=N,-19.3 ± 0.8
C=C=C(S)C=C.N/C=C/C=C/P>>C=C1C(S)=CC[C@@H](/C=C/P)[C@@H]1N,-51.1 ± 0.8
C=C=C(S)C=C.N/C=C/C=C/P>>C=C1C(S)=CC[C@@H](P)[C@@H]1/C=C/N,-55.7 ± 0.8
C=C1CCCC=C=N1>>C=C1CCCC1C#N,-43.1 ± 0.6
C=C1CCCC=C=N1>>[C]1N=C2CCCC1C2,+36.0 ± 2.1
C=C1CCCC=C=N1>>CC1=NC#CCCC1,+12.6 ± 0.6
O=C1NC=C2CC1/C2=C\O>>C=c1c[nH+]c([O-])c/c1=C\O,-39.1 ± 2.1
O=C1NC=C2CC1/C2=C\O>>[O-]C1=CCC(=C=CO)C=[NH+]1,-10.6 ± 0.7
O=C1NC=C2CC1/C2=C\O>>O=C[C@@]12C3=CN[C@]1(O)[C@@H]2C3,+20.9 ± 0.7
O=C1NC=C2CC1/C2=C\O>>O/C=C1/C2=CN=C(O)C1C2,+17.9 ± 0.7
O=C1NC=C2CC1/C2=C\O>>O=C1N=CC2=C(CO)C1C2,+5.4 ± 0.7